Isomers by computed energy, kcal/mol (gas phase, no zero-point energy; best shapes found; machine-learned potential, ±0.5 kcal/mol)

C[C@@H]1OC[Si@@H](O)O1 < C=COC[SiH](O)O < CCO[SiH](O)C=O < C=CO[SiH](O)CO < CC(=O)OC[SiH2]O < C=[Si](O)OC(C)O < COC(C)O[SiH]=O < C/C=[O+]\[Si-](O)CO
0.0, 10.1, 10.4, 16.1, 20.5, 26.2, 28.2, 63.0